Calculated relative energies of isomers, kcal/mol (electronic energies, gas phase; best shapes found; ±0.5 kcal/mol)

| isomer | energy |
|---|---|
| C=NC(=O)/C(C=O)=N\C | 0.0 |
| CN=C=C=NCOC=O | 28.2 |
| C/N=C1\C2=NCOC1O2 | 61.9 |

---

| isomer | energy |
|---|---|
| N=C(N)/C=C\CCl | 0.0 |
| C=CC(Cl)=C(N)N | 2.3 |
| NC(N)=C/C=C/Cl | 2.8 |
| NC(N)=C=CCCl | 22.8 |
| [NH-]C([NH3+])=C=CCCl | 60.6 |
| NC1=[C-]C(CCl)[NH2+]1 | 78.1 |